Isomers by computed energy, kJ/mol (gas phase, electronic energies; best shapes found; machine-learned potential)

isomer,energy
O=C1NCC=CS1,0
O=C1N=CCCS1,24 ± 2
O=C=NCCC=S,57 ± 2
O=C=NC/C=C/S,60 ± 2
C=CSC(=O)N=C,109 ± 2
[O-]C12C3CCN1[S+]32,152 ± 2

isomer,energy
C[C@@H]1C=C[C@H](Br)O1,0
C=C(Br)CC(C)=O,5 ± 2
CC1C=C(Br)CO1,27 ± 2
C=C/C=C(/Br)CO,62 ± 2

isomer,energy
CN1OC[C@@H](N=O)[C@]1(C)Br,0
C=C(N=O)C(C)(Br)N(C)O,46 ± 3
C=C([N-]O)C(C)(Br)[N+](=C)O,212 ± 9

isomer,energy
CC(=N)/C=[O+]\C(C)(C)C,0
CC(N)=C=[O+]C(C)(C)C,33 ± 3
CC(N)=C=[O+]CC(C)C,71 ± 3

isomer,energy
NC(=S)/C=C(\N)[SiH3],0
N=C(S)/C=C(\N)[SiH3],48 ± 2
N=C([SiH3])CC(=N)S,83 ± 2
N/C([S-])=C/C([NH3+])=[SiH2],199 ± 2

isomer,energy
C/C=C1/CC(=O)SCS1,0
C/C=C1/CC(=S)OCS1,64 ± 3
C/C=C(/CC=S)SC=O,94 ± 3
C/C=C/CC(=S)OC=S,121 ± 3
C/C=C(/C=C=S)SCO,155 ± 3
C=C[C@@]12C[C@]1(S)OCS2,166 ± 3
C/C=C1/C=C([S-])OC[SH+]1,289 ± 3